Isomers by computed energy, kJ/mol (electronic energies, gas phase; best shapes found)

CCC(=O)C(C)BO < CCC1=[O+][BH-](C)CO1 < CCC1=[O+][BH-](C)C1O < CB[C@@H]1O[C@@]1(O)CC
0, 76 ± 2, 193 ± 2, 253 ± 2

---

N=C[C@@H]1O[C@H](N)[C@@H](O)S1 < N=COC(C=N)SCO < N=C[C@@H](O)S[C@@H](O)C=N
0, 38 ± 3, 41 ± 3

---

C=C(N)/C(C)=N\C(=S)CO < CC1=C(N)CC2(CO)SN12 < C=C1C(C)=NC1(CO)SN < C=C=C(C)/N=C(/CO)SN < C=C=C(C)/N=C(/CO)[NH2+][S-]
0, 24 ± 3, 96 ± 3, 125 ± 3, 201 ± 3

---

C=CC(=C)OC=S < O=CSCC1=CC1 < S=CO[C@]12C[C@H]1C2
0, 85 ± 2, 124 ± 2

---

N/C=C\c1cccs1 < N=C/C=C1\CC=CS1 < [NH-]/C=C\C1=CCC=[S+]1
0, 73 ± 2, 273 ± 9

---

CCC(=N/O)/N=C/C(C)C ≈ CCC(/N=C\C(C)C)=N/O < C/C=C(/N=O)NCC(C)C < CC/C(N=O)=N/CC(C)C
0, 0, 84 ± 9, 85 ± 9